Isomers, calculated energies in kcal/mol (gas phase, no zero-point energy; best shapes found; from a machine-learned potential, ±0.6 kcal/mol)

CB(C)SC(C)C(C)(C)C < CB(C)SCCC(C)(C)C < C[BH-](C)[S+]1CC1C(C)(C)C
0.0, 2.3, 37.7

C[C@@H]1CN[Si@@]1(C)O < C[C@@H]1CNC[Si@H]1O < C=NCC(C)[SiH2]O < CCCNC[SiH]=O < CNCC(C)[SiH]=O < CNC/C(C)=[SiH]/O
0.0, 22.8, 36.6, 56.1, 56.4, 66.0

C[C@@H]1OCS[C@@H](C(=O)Cl)O1 < CC(=O)OCS/C=C(/O)Cl < C[C@@H]1OCC(=O)[C@H](SCl)O1 < CC1OCS/C(=C(\O)Cl)O1 < C=COCSC(O)C(=O)Cl < CC(OC=S)O/C=C(\O)Cl < CC(=O)OC[SH+]/C=C(/[O-])Cl
0.0, 0.3, 11.6, 15.6, 19.2, 21.9, 23.0

CC(=O)[C@@]1(N)CCC[C@]1(C)O < C=C(O)[C@@]1(N)CCC[C@]1(C)O < C=C(O)C(N)CCCC(C)=O
0.0, 10.3, 16.6

CC(C)=C=CC(=O)CN < C#CC(C)(C)C(=O)CN < C#CC(C)(C)/C(O)=C\N < C#CC(C)(C)C1(O)CN1 < CC1=C=COC1(C)CN
0.0, 6.4, 19.3, 25.5, 40.0

C=C(F)C(F)Cl < FC/C(F)=C/Cl < F/C=C(\F)CCl
0.0, 2.5, 3.7

CCC(=N)C(S)C=N < CCC1=NNCC1S < CC[C@@]12NNC[C@@H]1S2 < CCC1=[NH+][N-]CC1S < CC/C(N=N)=C(/C)S < CC=C=NNCCS < CCC1=C(S)C[NH2+][N-]1
0.0, 3.2, 12.0, 27.2, 27.8, 38.3, 38.4

O=C=C1CC2SP2C1 < O=C1SC[C@@H]2P3C[C@@]123 < C=CSP1CC1=C=O < O=C=C1CP1C1CS1 < C=C(C=O)/P=C1/CS1 < O=C=C1CP1/C=C\S < O=C=CC/P=C1\CS1 < O=C(CC=S)C1=PC1
0.0, 9.6, 33.1, 38.6, 40.0, 40.9, 44.8, 45.9

C[C@@H]1OCS[C@H](C(=O)Cl)O1 < C[C@H]1O[C@@H]2S[C@H](O1)[C@]2(O)Cl < CC(OC=S)O/C=C(\O)Cl < CC1OC[S+](/C=C(/[O-])Cl)O1
0.0, 14.6, 20.4, 27.4

CC1C(=N)CC[N+]1(C)C < CC[N+]1(C)CCC(=N)C1 < CC[N+](C)(C)CCC#N < CC[N+](C)(C)CC=C=N < CC[N+]#CCCN(C)C
0.0, 3.1, 8.4, 23.8, 24.7